Computed reactant, transition state and product (gas phase, no zero-point energy; ±0.8 kcal/mol)

C/C(=C(\N)S)N(C=O)C1=[S+][BH2-]1 → C/C(=C(\[NH3+])[S-])N(C=O)C1=[S+][BH2-]1 ([1,3] hydrogen shift)

20
reactant, positions in Å
B 1.8 -2.0 0.0
C 1.0 -1.2 1.0
S 1.9 -2.0 2.2
N 0.0 -0.3 1.0
C -0.5 0.2 2.3
O -1.4 1.0 2.3
C -0.6 0.2 -0.2
C -1.9 -0.4 -0.6
C 0.1 1.2 -0.8
N -0.5 1.9 -1.9
S 1.6 1.8 -0.3
H 2.8 -1.5 -0.4
H 1.4 -3.0 -0.4
H 0.0 -0.2 3.1
H -2.2 -0.1 -1.5
H -1.7 -1.5 -0.6
H -2.6 -0.2 0.2
H 0.2 2.1 -2.6
H -1.3 1.5 -2.3
H 1.3 3.1 -0.5

20
transition state, 33.4 kcal/mol above the reactant
B 2.0 -1.8 0.1
C 1.0 -1.2 1.0
S 1.9 -2.0 2.2
N -0.0 -0.4 1.1
C -0.7 -0.1 2.3
O -1.6 0.6 2.4
C -0.5 0.2 -0.1
C -1.8 -0.4 -0.7
C 0.2 1.2 -0.6
N -0.2 2.0 -1.8
S 1.6 2.1 -0.1
H 3.0 -1.2 -0.3
H 1.7 -2.8 -0.5
H -0.2 -0.6 3.2
H -2.1 0.1 -1.6
H -1.6 -1.4 -0.9
H -2.6 -0.3 0.1
H -0.2 1.4 -2.7
H -1.1 2.4 -1.8
H 0.8 2.6 -1.5

20
product, 21.7 kcal/mol relative to the reactant
B 2.0 -1.9 0.1
C 1.0 -1.2 1.1
S 1.8 -2.1 2.2
N 0.0 -0.4 1.1
C -0.6 -0.1 2.3
O -1.6 0.7 2.4
C -0.5 0.2 -0.1
C -1.7 -0.3 -0.7
C 0.3 1.3 -0.5
N -0.2 2.0 -1.8
S 1.6 2.1 0.1
H 3.0 -1.3 -0.2
H 1.6 -2.9 -0.5
H -0.2 -0.6 3.2
H -2.0 0.2 -1.6
H -1.5 -1.4 -1.0
H -2.5 -0.3 0.0
H -0.3 1.3 -2.6
H -1.2 2.4 -1.6
H 0.4 2.7 -1.9

Changing bonds at start, saddle and product (Å; atoms numbered as listed): S11-H20 1.34, 1.68, 2.44; N10-H20 2.62, 1.30, 1.02


C=C(C1CO1)S(C)=O → C=C(CC=O)S(C)=O

16
reactant, positions in Å
C -0.0 2.4 0.4
O 0.5 2.1 -1.0
C -0.2 1.1 -0.3
C 0.6 -0.1 0.1
C 1.9 -0.2 -0.1
S -0.3 -1.3 1.0
C -1.1 -2.1 -0.4
O -1.4 -0.7 1.8
H 0.8 2.5 1.1
H -0.8 3.1 0.4
H -1.2 0.9 -0.6
H 2.4 0.6 -0.7
H 2.4 -1.0 0.3
H -0.3 -2.5 -1.1
H -1.7 -1.4 -0.9
H -1.7 -2.9 -0.0

16
transition state, 51.0 kcal/mol above the reactant
C 0.1 2.4 -0.5
O -0.4 2.9 -1.6
C -0.4 1.0 -0.1
C 0.3 0.0 0.5
C 1.7 -0.0 0.7
S -0.6 -1.4 1.1
C -0.7 -2.3 -0.5
O -2.0 -0.9 1.4
H 1.2 2.4 -0.5
H -0.1 3.0 0.4
H -1.5 0.9 -0.2
H 2.3 0.7 0.2
H 2.1 -0.8 1.2
H 0.3 -2.5 -0.8
H -1.2 -1.6 -1.2
H -1.3 -3.2 -0.3

16
product, -22.6 kcal/mol relative to the reactant
C 0.3 2.4 -0.5
O 0.5 3.0 -1.5
C -0.4 1.1 -0.4
C 0.5 0.0 0.2
C 1.9 -0.1 -0.1
S -0.2 -1.1 1.3
C -1.1 -2.1 0.1
O -1.2 -0.4 2.1
H 0.6 2.8 0.5
H -1.2 1.2 0.3
H -0.8 0.8 -1.4
H 2.4 0.6 -0.7
H 2.5 -0.8 0.4
H -0.4 -2.5 -0.6
H -1.8 -1.4 -0.4
H -1.7 -2.8 0.6

Changing bonds at start, saddle and product (Å; atoms numbered as listed): C1-H10 1.08, 1.11, 2.13; O2-C3 1.42, 2.43, 2.40; C3-H10 2.20, 2.10, 1.09